Retro-[2+2] cycloaddition, calculated (gas phase, electronic energies; products apart, ions in contact; closed-shell steps only)

reaction energy, barrier in kcal/mol
[O-]OCC1CCC1>>C=C.C=CCO[O-]  14.8 ± 0.3  68.3 ± 2.0
C[C@H]1S[C@@](C)(F)[C@H]1N>>C/C(F)=C/N.CC=S  28.6 ± 0.6  64.8 ± 2.1
CP1[C@H]2CC[C@H]2[C@@]1(C)F>>C/P=C(\C)F.C1=CCC1  34.8 ± 0.6  67.6 ± 2.1
CC[C@]1(C)[C@@H](O)CC1(C)C>>C=C(C)C.CC/C(C)=C/O  18.5 ± 0.4  65.3 ± 2.0
S=C1CNC2CSP12>>C=S.S=C1CNC=P1  31.1 ± 0.6  56.3 ± 2.1
N[C@H]1OCN2CC[C@H]12>>C=C.NC1C=NCO1  12.0 ± 0.6  60.9 ± 2.1